Calculated relative energies of isomers, kcal/mol (electronic energies, gas phase; best shapes found; ±0.5 kcal/mol)

CC[C@H]1N[Si@H](C)S1  0.0
CC1CSC[SiH2]N1  14.7
CCC1N[SiH2]CS1  16.5
C/C=C/SC[SiH2]N  26.9
CCC(N=[SiH2])SC  61.3
CC/C=[NH+]\[SiH-]CS  61.5